Computed reactions, easiest found (electronic energies, gas phase; products apart; machine-learned potential)

COC(CC(N)S)OC

| product | barrier (kcal/mol) | reaction energy (kcal/mol) |
|---|---|---|
| COC(CC([NH3+])[S-])OC | 28.8 ± 0.6 | 15.9 ± 0.6 |
| COC(/C=C/N)OC.S | 50.1 ± 0.6 | 18.9 ± 0.6 |
| COC(/C=C/S)OC.N | 64.6 ± 0.6 | 17.5 ± 0.6 |
| COC(C)OC.NC=S | 78.1 ± 0.7 | 5.5 ± 0.6 |
| COC.NC(S)CC=O | 78.3 ± 0.6 | 11.5 ± 0.6 |
| CN[C@@H](S)C[C@@H](O)OC | 82.1 ± 0.6 | -8.7 ± 0.6 |

C=C(C[C@@H](N)CC)[C@H](O)Cl

| product | barrier (kcal/mol) | reaction energy (kcal/mol) |
|---|---|---|
| C=C(C=O)CC(N)CC.Cl | 29.4 ± 0.7 | 5.3 ± 0.7 |
| C=C(C)C(O)Cl.CCC=N | 50.6 ± 0.7 | 16.2 ± 0.7 |
| CC[C@H](N)C[C@](C)(Cl)C=O | 56.8 ± 0.7 | -12.4 ± 0.7 |
| CC[C@H](N)C[C@@]1(C)O[C@@H]1Cl | 62.7 ± 0.7 | 8.1 ± 0.7 |
| C=C1C[C@H](CC)N[C@@H]1Cl.O | 84.9 ± 2.1 | -2.1 ± 0.7 |

NC1=C(O)N(S)CC1

| product | barrier (kcal/mol) | reaction energy (kcal/mol) |
|---|---|---|
| NC1(S)CCN=C1O | 34.1 ± 2.1 | -24.2 ± 0.6 |
| NC1CC[N+]([S-])=C1O | 42.6 ± 0.6 | -16.7 ± 0.6 |
| NC1(/C(O)=N/S)CC1 | 54.8 ± 2.1 | 5.6 ± 0.6 |
| NC(=C=O)CCNS | 92.9 ± 0.6 | 18.0 ± 0.6 |
| CCN(S)C(O)=C=N | 112.8 ± 0.6 | 31.7 ± 0.6 |